Computed reactions, easiest found (electronic energies, gas phase; relative to the pair in contact; products in contact; ±0.6 kcal/mol)

product, reaction energy, barrier (kcal/mol)

# C[O-].Clc1ccc(CCBr)cc1
COCCc1ccc(Cl)cc1.[Br-]	-46.9	3.6
CO.Clc1[c-]cc(CCBr)cc1	10.8	13.6


# CC#CC(C)Br.C[O-]
CO.C[C-]=C=C(C)Br	-2.6	0.8
CC=C=C(C)OC.[Br-]	-52.5	6.6


# CC(C)C(C)Br.C[O-]
CC=C(C)C.CO.[Br-]	-37.7	5.5
C=CC(C)C.CO.[Br-]	-34.8	5.8
COC(C)C(C)C.[Br-]	-45.5	6.3